Computed reactions and their energies (gas phase, electronic energies; relative to separate molecules; products apart, ions in contact; machine-learned potential)

COC(=O)/C=[O+:2]/[CH2:1][Si:3](C)(C)[CH3:4]>>COC(=O)/C=[O+:2]/[Si:3](C)(C)[CH2:1][CH3:4]
broken C1–O2, Si3–C4; formed C1–C4, O2–Si3
ΔE = -35.0 ± 0.8 kcal/mol

C[Si](C)(C)C/[O+]=[CH:1]/[C:2](=O)[O:3]C>>C[OH:3].C[Si](C)(C)C[O+]=[C:1]=[C:2]=O
broken C1–H4, C2–O3; formed O3–H4
ΔE = +55.0 ± 0.8 kcal/mol

C[Si](C)(C)C/[O+]=[CH:1]/C(=O)[O:2]C>>C[Si](C)(C)C[O+]=[C:1]=C([O-])[OH+:2]C
broken C1–H3; formed O2–H3
ΔE = +57.6 ± 0.8 kcal/mol

FC1(CCl)[CH:1]=[CH:2]1.OC/[C:3](F)=N/[SH:4]>>OC[C@@:3](F)(N=[S:4])[C@@H:1]1[C@](F)(CCl)[CH2:2]1
broken S4–H5; formed C1–C3, C2–H5
ΔE = -23.5 ± 2.2 kcal/mol

FC1(CCl)[CH:1]=[CH:2]1.OC/[C:3](F)=N/[SH:4]>>OC[C@@:3](F)(N=[S:4])[C@H:1]1[C@@](F)(CCl)[CH2:2]1
broken S4–H5; formed C1–C3, C2–H5
ΔE = -23.5 ± 2.2 kcal/mol

FC1(CCl)[CH:1]=[CH:2]1.O[CH2:3]/C(F)=[N:4]/S>>O/[CH:3]=C(\F)[N:4](S)[C@@H:2]1[C@](F)(CCl)[CH2:1]1
broken C3–H5; formed C1–H5, C2–N4
ΔE = -25.3 ± 0.8 kcal/mol

OC(S)(Cl)[CH:3]=[S:4].OC([OH:1])=[CH:2]CP>>OC(=[O:1])[C@H:2](CP)[C@@H:3]([C@@](O)(S)Cl)[SH:4]
broken O1–H5; formed C2–C3, H5–S4
ΔE = -44.4 ± 0.8 kcal/mol

OC(S)(Cl)[CH:3]=[S:4].OC([OH:1])=[CH:2]CP>>OC(=[O:1])[C@H:2](CP)[S:4][CH2:3][C@@](O)(S)Cl
broken O1–H5; formed C2–S4, H5–C3
ΔE = -45.5 ± 0.8 kcal/mol

OC(=CCP)[OH:1].OC(S)(Cl)[CH:2]=[S:3]>>O/C(=C\CP)[O:1][C@@H:2]([C@@](O)(S)Cl)[SH:3]
broken O1–H4; formed O1–C2, H4–S3
ΔE = -10.7 ± 0.8 kcal/mol

CC[C:1](COC)([OH:2])[O:3]C>>CC[C:1](COC)=[O:2].C[OH:3]
broken C1–O3, O2–H4; formed O3–H4
ΔE = +12.3 ± 0.4 kcal/mol

CC[C:1](OC)([OH:2])[CH2:3]OC>>CC/[C:1](OC)=[CH:3]\OC.[OH2:2]
broken C1–O2, C3–H4; formed O2–H4
ΔE = +19.6 ± 0.4 kcal/mol

COC[C:2](OC)([CH2:1]C)[OH:3]>>COC[C:2](OC)=[O:3].C[CH3:1]
broken C1–C2, O3–H4; formed C1–H4
ΔE = +0.3 ± 0.4 kcal/mol

CC[C:1](OC)([OH:2])[CH2:3]OC>>CC[C:1](OC)=[O:2].CO[CH3:3]
broken C1–C3, O2–H4; formed C3–H4
ΔE = -0.7 ± 0.4 kcal/mol

C=C(F)C[NH2:3].NC(C1=[CH:2]S1)=[O:1]>>C=C(F)C[NH:3][CH:2]1S/C1=C(\N)[OH:1]
broken N3–H4; formed O1–H4, C2–N3
ΔE = -23.9 ± 0.8 kcal/mol

NC(=O)C1=[CH:1][S:2]1.NC[C:4](F)=[CH2:3]>>NC[C:4]1(F)[S+:2]2/C(=C(\N)[O-])[CH:1]2[CH2:3]1
formed C1–C3, S2–C4
ΔE = -15.0 ± 0.8 kcal/mol

C=C(F)C[NH2:3].N[C:1](C1=CS1)=[O:2]>>C=C(F)C[NH:3][C:1](N)(C1=CS1)[OH:2]
broken N3–H4; formed C1–N3, O2–H4
ΔE = +3.2 ± 0.8 kcal/mol

B1ONC=[C:4]=[N:3]1.Br[C:1]1=[CH:2]CN1>>Br[C@@:1]12NC[C@@H:2]1[C:4]1=CNOB[N:3]21
formed C1–N3, C2–C4
ΔE = -60.1 ± 0.8 kcal/mol

B1N=[C:3]=C[NH:4]O1.Br[C:1]1=[CH:2]CN1>>Br[C:1]1([C:3]2=NBO[N:4]=C2)NC[CH2:2]1
broken N4–H5; formed C1–C3, C2–H5
ΔE = -83.0 ± 0.8 kcal/mol

B1N=[C:3]=[CH:4]NO1.BrC1=[CH:1]C[NH:2]1>>BrC1=[N:2]C[C@H:1]1[C@H:4]1NOBN=[CH:3]1
broken N2–H5; formed C1–C4, H5–C3
ΔE = -62.7 ± 0.8 kcal/mol